Calculated start, saddle point and product (gas phase, no zero-point energy; ±0.6 kcal/mol)

C[NH+]1O[BH-]1CC(=N)O → C=C(O)NBONC

Reactant (Å):
C -0.900 -2.342 0.078
N -1.244 -1.150 -0.678
O -1.607 -0.039 0.164
B -0.487 0.226 -0.761
C 0.980 0.338 -0.149
C 1.121 1.695 0.475
N 0.536 2.146 1.507
O 1.959 2.504 -0.211
H -0.594 -3.116 -0.623
H -1.760 -2.675 0.655
H -0.081 -2.108 0.747
H -1.994 -1.300 -1.342
H -0.748 0.838 -1.756
H 1.742 0.220 -0.917
H 1.158 -0.403 0.631
H -0.084 1.443 1.896
H 1.927 3.354 0.249

Transition state (Å), 28.4 kcal/mol above it:
C -1.070 -2.482 0.216
N -1.155 -1.339 -0.676
O -1.125 -0.162 0.162
B -0.221 0.751 -0.443
C 1.433 0.357 -0.155
C 1.209 1.679 0.323
N 0.033 1.960 0.892
O 1.835 2.676 -0.277
H -1.269 -3.377 -0.373
H -1.780 -2.423 1.045
H -0.062 -2.550 0.618
H -2.091 -1.312 -1.067
H -0.459 1.322 -1.460
H 2.196 0.243 -0.910
H 1.362 -0.437 0.575
H -0.244 1.251 1.566
H 1.328 3.475 -0.072

Product (Å), at -11.8 kcal/mol:
C -2.291 -2.226 -0.061
N -2.171 -0.946 -0.745
O -1.435 -0.074 0.138
B -0.165 0.196 -0.300
C 2.892 0.587 -0.005
C 1.923 1.438 0.324
N 0.575 1.103 0.491
O 2.199 2.758 0.552
H -2.997 -2.833 -0.624
H -2.634 -2.123 0.970
H -1.323 -2.722 -0.069
H -3.085 -0.506 -0.746
H 0.290 -0.294 -1.277
H 3.881 0.960 -0.215
H 2.691 -0.468 -0.056
H 0.141 1.513 1.305
H 1.433 3.271 0.285

Changing bonds at start, saddle and product (Å; atoms numbered as listed): N2–B4 1.57, 2.30, 2.35; B4–C5 1.59, 1.72, 3.10; B4–N7 3.14, 1.82, 1.41


C/C=C(\CC)C(F)(Cl)CS → C=S.CCC(CC)=C(F)Cl

Reactant (Å):
C 0.975 2.307 0.008
C -0.093 1.355 0.440
C -0.212 0.085 0.042
C 0.732 -0.577 -0.936
C 0.371 -0.267 -2.387
C -1.297 -0.823 0.565
F -1.784 -1.566 -0.497
Cl -2.695 0.041 1.238
C -0.798 -1.851 1.580
S -0.118 -1.172 3.102
H 1.374 2.845 0.867
H 0.560 3.057 -0.669
H 1.798 1.815 -0.504
H -0.833 1.747 1.125
H 0.717 -1.657 -0.790
H 1.752 -0.252 -0.733
H 0.455 0.802 -2.585
H -0.653 -0.569 -2.599
H 1.034 -0.795 -3.071
H -0.063 -2.482 1.084
H -1.639 -2.474 1.874
H 0.953 -0.598 2.544

Transition state (Å), 46.3 kcal/mol above it:
C 1.177 1.957 0.372
C 0.028 1.060 0.796
C -0.361 -0.039 -0.056
C 0.539 -0.591 -1.121
C 0.228 0.046 -2.479
C -1.412 -0.839 0.380
F -1.832 -1.832 -0.428
Cl -2.753 -0.162 1.247
C -0.464 -1.917 1.744
S 0.298 -1.054 2.970
H 1.399 2.661 1.171
H 0.928 2.530 -0.519
H 2.085 1.391 0.175
H -0.832 1.624 1.152
H 0.410 -1.670 -1.193
H 1.576 -0.401 -0.849
H 0.354 1.127 -2.444
H -0.797 -0.167 -2.775
H 0.895 -0.352 -3.241
H 0.146 -2.492 1.052
H -1.416 -2.380 1.980
H 0.343 0.473 1.765

Product (Å), at 27.2 kcal/mol:
C 0.638 2.304 0.107
C 0.110 1.083 0.858
C -0.311 -0.029 -0.054
C 0.725 -0.664 -0.950
C 0.633 -0.187 -2.399
C -1.560 -0.480 -0.100
F -1.906 -1.500 -0.897
Cl -2.904 0.081 0.801
C -0.450 -2.340 2.247
S 0.461 -1.646 3.379
H 0.957 3.070 0.811
H -0.133 2.728 -0.535
H 1.495 2.048 -0.516
H -0.717 1.375 1.501
H 0.617 -1.749 -0.924
H 1.710 -0.434 -0.541
H 0.742 0.895 -2.462
H -0.332 -0.453 -2.825
H 1.413 -0.644 -3.006
H -0.014 -2.837 1.386
H -1.533 -2.341 2.306
H 0.898 0.694 1.510

Changing bonds at start, saddle and product (Å; atoms numbered as listed): C6–C9 1.53, 1.98, 3.19; S10–H22 1.34, 1.95, 3.03; C2–H22 3.05, 1.17, 1.09


CC(CF)C[SiH2]F → C=C(C)C[SiH2]F.F (loss of hydrogen fluoride)

Reactant (Å):
C 1.266 -1.088 -0.174
C -0.062 -0.547 -0.693
C -1.188 -1.125 0.137
F -2.417 -0.698 -0.351
C -0.108 0.987 -0.712
Si 0.295 1.910 0.851
F 1.869 1.864 1.115
H 2.097 -0.680 -0.745
H 1.303 -2.174 -0.248
H 1.426 -0.817 0.872
H -0.206 -0.903 -1.716
H -1.179 -2.214 0.096
H -1.122 -0.805 1.178
H -1.099 1.317 -1.032
H 0.589 1.362 -1.469
H -0.083 3.324 0.700
H -0.353 1.341 2.047

Transition state (Å), 62.6 kcal/mol above it:
C 1.322 -1.065 -0.413
C -0.038 -0.404 -0.376
C -1.123 -1.086 0.189
F -1.926 -1.569 -1.499
C -0.073 1.114 -0.441
Si 0.403 1.948 1.151
F 1.908 1.584 1.530
H 1.872 -0.756 -1.301
H 1.226 -2.150 -0.438
H 1.920 -0.788 0.455
H -0.761 -0.875 -1.324
H -1.033 -2.119 0.487
H -2.020 -0.570 0.493
H -1.082 1.457 -0.690
H 0.573 1.467 -1.247
H 0.311 3.413 1.040
H -0.453 1.451 2.244

Product (Å), at 3.6 kcal/mol:
C 1.294 -1.053 -0.328
C -0.042 -0.424 -0.067
C -1.108 -1.147 0.304
F -1.341 -1.126 -2.765
C -0.113 1.068 -0.220
Si 0.437 1.976 1.310
F 1.928 1.548 1.679
H 1.596 -0.873 -1.361
H 1.268 -2.126 -0.155
H 2.057 -0.610 0.313
H -1.209 -1.119 -1.845
H -1.032 -2.216 0.452
H -2.067 -0.682 0.492
H -1.140 1.391 -0.413
H 0.492 1.398 -1.069
H 0.432 3.430 1.084
H -0.423 1.617 2.449

Bond lengths, start to saddle to product (Å; atoms in order): C2–H11 1.09, 1.28, 2.24; C3–F4 1.39, 1.93, 3.08; F4–H11 2.61, 1.37, 0.93